Isomers by computed energy, kcal/mol (gas phase, no zero-point energy; best shapes found; from a machine-learned potential)

CC(C)C1C=NN=N1 < CC(C)/C=C/N=[N+]=[N-] < CC(C)C=C=NN=N
0.0, 8.1 ± 0.6, 32.3 ± 0.6

---

C=CC(/C(C)=C\C)=C(\C)OC < C=CC(=C)C(C)/C=C(/C)OC < C=C[C@@]1(C)/C(=C(/C)OC)[C@H]1C
0.0, 4.7 ± 0.5, 14.1 ± 0.4

---

CC(=O)N/C=C/OP(=O)(O)O < C/C(O)=N\C=C\OP(=O)(O)O < CC(=O)/N=C\C1OP1(O)(O)O
0.0, 9.9 ± 0.8, 44.7 ± 0.8

---

C=C1CO/C1=C/COC < C=C(C#CCOC)CO < COCC1=C=C(C)CO1
0.0, 4.1 ± 0.4, 24.3 ± 0.4